Isomers by computed energy, eV (gas phase, electronic energies; best shapes found; ±0.02 eV)

isomer,energy
CNCC(F)(F)C(=O)C#N,0.00
C/N=C/C(F)(F)C(=O)C=N,0.36
CNC1C(=N)C(=O)C1(F)F,0.75
CNC(=C=N)C(F)(F)C=O,1.04

isomer,energy
CC1NP(C)CO1,0.00
CP1COCCN1,0.28
C=CNP(C)CO,0.57
COCC/N=P/C,1.26
COCC/N=P\C,1.31
C=PCOCCN,1.68

isomer,energy
FCC1CCC=N1,0.00
C=C/N=C(\C)CF,0.73
C=C(CF)/N=C\C,0.80

isomer,energy
O=C(F)CCNO,0.00
CC(NO)C(=O)F,0.03
ON[C@H]1C[C@@]1(O)F,1.51